Partners for C#CCCl: lowest computed barriers found (electronic energies, gas phase; relative to separate molecules; closed-shell steps only; ±0.02 eV)

| partner | products | barrier (eV) | reaction energy (eV) |
|---|---|---|---|
| hydrazoic acid | ClCc1cnn[nH]1 | 0.83 | -2.87 |
| 1,3-butadiene | ClCC1=CCC=CC1 | 0.96 | -2.73 |
| furan | ClCC1=C[C@@H]2C=C[C@H]1O2 | 1.10 | -0.69 |
| N,N-dimethylvinylamine | CN(C)CCC=C=CCl | 1.22 | -0.92 |
| formic acid | C=C(CCl)OC=O | 1.33 | -1.25 |
| methyl vinyl ether | COCCC=C=CCl | 1.38 | -0.97 |
| hydrogen bromide | C=C(Br)CCl | 1.59 | -1.49 |
| methanethiol | C=C(CCl)SC | 1.79 | -1.74 |
| ethanol | C=C(CCl)OCC | 1.92 | -1.62 |
| hydroxylamine | C=C(CCl)ON | 2.05 | -1.53 |